Easiest reactions found, calculated (gas phase, electronic energies; products apart; closed-shell steps only; ±0.8 kcal/mol)

{"reactant": "CC(=O)CCC(=O)NCC=O", "reactions_kcal_mol": [{"product": "CC(=O)CCC1=NCC(O)O1", "reaction_energy": 4.8, "barrier": 49.4}, {"product": "CC(=O)CCC(=O)N/C=C/O", "reaction_energy": 9.8, "barrier": 69.8, "type": "[1,3] hydrogen shift"}, {"product": "C/C(O)=C/CC(=O)NCC=O", "reaction_energy": 8.4, "barrier": 76.7, "type": "[1,3] hydrogen shift"}, {"product": "CCC(C)=O.O=C=NCC=O", "reaction_energy": 19.8, "barrier": 89.3}, {"product": "C=C=O.CCC(=O)NCC=O", "reaction_energy": 28.6, "barrier": 92.6, "type": "loss of ketene"}]}
{"reactant": "CC(C)CNC(=O)COS(C)(=O)=O", "reactions_kcal_mol": [{"product": "CC(C)CN/C(O)=C\\OS(C)(=O)=O", "reaction_energy": 27.4, "barrier": 61.2, "type": "[1,3] hydrogen shift"}, {"product": "C=S(=O)(O)OCC(=O)NCC(C)C", "reaction_energy": 49.2, "barrier": 71.4, "type": "[1,3] hydrogen shift"}, {"product": "CC(C)C/N=C(\\O)COS(C)(=O)=O", "reaction_energy": 14.5, "barrier": 71.9}]}
{"reactant": "O=C(CBr)NCC(F)F", "reactions_kcal_mol": [{"product": "O/C(CBr)=N/CC(F)F", "reaction_energy": 15.7, "barrier": 50.5, "type": "[1,3] hydrogen shift"}, {"product": "O/C(=C/Br)NCC(F)F", "reaction_energy": 25.9, "barrier": 64.0, "type": "[1,3] hydrogen shift"}, {"product": "[O-]/C(=C/Br)[NH2+]CC(F)F", "reaction_energy": 44.2, "barrier": 78.6, "type": "[1,3] hydrogen shift"}, {"product": "CBr.O=C=NCC(F)F", "reaction_energy": 19.3, "barrier": 88.2, "type": "loss of bromomethane"}]}
{"reactant": "[N-]=[N+]=NC(=O)CC(=O)NCC=O", "reactions_kcal_mol": [{"product": "O=CCNC(=O)Cc1nnno1", "reaction_energy": 14.2, "barrier": 19.8, "type": "ring closure (ring of 5)"}, {"product": "N#N.O=C=NCC(=O)NCC=O", "reaction_energy": -54.0, "barrier": 28.9, "type": "loss of nitrogen"}, {"product": "[N-]=[N+]=NC(=O)CC(=O)N/C=C\\O", "reaction_energy": 1.7, "barrier": 38.7}, {"product": "O=C=CC(=O)NCC=O.[N-]=[N+]=N", "reaction_energy": 29.1, "barrier": 61.0}, {"product": "C=C=O.[N-]=[N+]=NC(=O)NCC=O", "reaction_energy": 28.6, "barrier": 75.2, "type": "loss of ketene"}]}